Calculated reactions (gas phase, no zero-point energy)

reaction, barrier (kcal/mol)
B[C@@]1(N)OC(=C)[C@@]1(O)C(=C)C >> BC(=N)C(O)(C(=C)C)C(C)=O  28 ± 1
C=C(S)C(=C)C#N >> N#CC1=C(S)CC1  40 ± 1
C=C(S)C(=C)C#N >> C/C(C#N)=C1/CS1  46 ± 2
C=C(S)C(=C)C#N >> C=C(C#N)C(C)=S  55 ± 1
C=C(S)C(=C)C#N >> C=c1[c-][nH+]sc1=C  61 ± 1
C=C(S)C(=C)C#N >> C=C1SC(=N)C1=C  63 ± 1
C=C(S)C(=C)C#N >> N#CC1CCC1=S  66 ± 2
C=C(S)C(=C)C#N >> C=C=C=N.C=C=S  74 ± 1
BNC1=C(C)C1C(=S)C#CO >> BNC1=C(C)C1C(S)=C=C=O  27 ± 1
BNC1=C(C)C1C(=S)C#CO >> CC1=C2NBC(O)=C=C(S)C12  54 ± 1
BNC1=C(C)C1C(=S)C#CO >> BN=C=C(C)CC(=S)C#CO  78 ± 1
CCN(C)C1CO1 >> CCN(C)CC=O  33 ± 1
CCN(C)C1CO1 >> CCN(C)C(C)=O  61 ± 2